Partners for CN(C)C#N: lowest calculated barriers found (gas phase, no zero-point energy; relative to separate molecules)

| partner | products | barrier (kcal/mol) | reaction energy (kcal/mol) |
|---|---|---|---|
| aniline | CN(C)C(=N)C1C=CC=CC1=N | 42.6 ± 0.8 | 11.8 ± 0.8 |
| pyrrole | CN(C)C1=N[C@H]2C=C[C@@H]1N2 | 35.5 ± 0.7 | 12.6 ± 0.7 |
| acetic acid | CC(=O)OC(=N)N(C)C | 17.8 ± 0.6 | -10.3 ± 0.6 |
| cyclopentadiene | CN(C)C1=N[C@H]2C=C[C@@H]1C2 | 25.0 ± 0.7 | -12.5 ± 0.7 |
| hydrogen bromide | CN(C)C(=N)Br | 10.3 ± 0.4 | -14.3 ± 0.5 |
| isoprene | CC1=CCN=C(N(C)C)C1 | 31.5 ± 0.7 | -32.3 ± 0.7 |
| dimethylborane | CB(C)/N=C/N(C)C | 5.7 ± 0.6 | -48.1 ± 0.6 |
| vinyl alcohol | CN(C)C(=N)CC=O | 22.1 ± 0.6 | -25.4 ± 0.6 |
| nitrone | CN1CN=C(N(C)C)O1 | 11.2 ± 0.6 | -32.2 ± 0.6 |
| dimethylamine | CN(C)C(=N)N(C)C | 41.7 ± 0.6 | -20.8 ± 0.6 |